Calculated reactions, lowest barriers found (gas phase, electronic energies; products apart; closed-shell steps only; ±0.6 kcal/mol)

C=C(S)C1(C)COC1
  CC(=S)C1(C)COC1   reaction energy -4.3 kcal/mol, Ea = 55.2 kcal/mol  ([1,3] hydrogen shift)
  C=C(C)C(=C)S.C=O   reaction energy 6.7 kcal/mol, Ea = 66.6 kcal/mol  (retro-[2+2] cycloaddition)
  C=C=S.CC1COC1   reaction energy 26.3 kcal/mol, Ea = 78.6 kcal/mol
  C#CC1(C)COC1.S   reaction energy 34.2 kcal/mol, Ea = 81.5 kcal/mol  (loss of hydrogen sulfide)

CP1[C@@H](O)CO[C@]1(C)F
  CC1(C)OCC(O)P1F   reaction energy -14.0 kcal/mol, Ea = 41.0 kcal/mol
  C=C1OCC(O)P1C.F   reaction energy 19.4 kcal/mol, Ea = 47.7 kcal/mol  (loss of hydrogen fluoride)
  CPC(C)(F)OCC=O   reaction energy 15.7 kcal/mol, Ea = 53.2 kcal/mol
  CC(=O)F.CP1CC1O   reaction energy 12.3 kcal/mol, Ea = 65.1 kcal/mol
  C=C(F)P(C)C(O)CO   reaction energy 18.0 kcal/mol, Ea = 74.0 kcal/mol
  CP1C=COC1(C)F.O   reaction energy 6.6 kcal/mol, Ea = 74.6 kcal/mol  (loss of water)